Calculated reaction path (electronic energies, gas phase; ±0.6 kcal/mol)

CCC1NNCC1=C=S → C=C(C=S)C(CC)N=N

Start (Å)
C -0.002 0.538 2.502
C 0.121 -0.385 1.300
C 0.382 0.381 0.009
N -0.794 1.195 -0.364
N -1.575 0.434 -1.289
C -0.625 -0.328 -2.109
C 0.559 -0.549 -1.185
C 1.529 -1.406 -1.352
S 2.694 -2.430 -1.542
H 0.928 1.082 2.669
H -0.224 -0.026 3.407
H -0.797 1.264 2.345
H 0.932 -1.102 1.446
H -0.792 -0.972 1.174
H 1.240 1.042 0.145
H -0.488 2.014 -0.874
H -2.121 -0.208 -0.729
H -1.076 -1.249 -2.473
H -0.331 0.281 -2.966

Saddle point (Å), 63.4 kcal/mol above the start
C -0.892 0.641 2.224
C -0.636 -0.327 1.076
C 0.463 0.145 0.150
N 0.184 1.448 -0.556
N -1.006 1.750 -0.953
C 0.245 -1.928 -1.322
C 0.823 -0.761 -1.005
C 1.644 0.024 -1.911
S 2.785 -0.271 -2.968
H 0.018 0.795 2.805
H -1.656 0.252 2.894
H -1.222 1.611 1.858
H -0.322 -1.295 1.468
H -1.554 -0.521 0.518
H 1.362 0.348 0.738
H 0.993 1.434 -1.347
H -1.667 1.036 -0.626
H -0.490 -2.389 -0.677
H 0.487 -2.418 -2.254

Product (Å), +11.7 kcal/mol from the start
C -0.665 0.597 2.490
C -0.531 -0.296 1.265
C 0.265 0.361 0.139
N -0.507 1.600 -0.269
N -1.241 1.555 -1.260
C -0.177 -1.563 -1.400
C 0.594 -0.531 -1.022
C 1.772 -0.126 -1.809
S 2.409 -0.892 -3.088
H 0.316 0.847 2.894
H -1.231 0.092 3.271
H -1.173 1.527 2.246
H -0.030 -1.228 1.531
H -1.522 -0.561 0.890
H 1.190 0.762 0.557
H 2.247 0.792 -1.463
H -1.193 0.631 -1.744
H -1.041 -1.864 -0.828
H 0.076 -2.130 -2.287

Changing bonds at start, saddle and product (Å; atoms numbered as listed): N4–H16 1.01, 1.13, 3.11; N5–C6 1.47, 3.90, 3.30; C8–H16 4.00, 1.65, 1.09


C#C/C(F)=C(/C)CO → C=C=C(F)/C(C)=C/O ([1,5] hydrogen shift)

Start (Å)
C 1.744 -1.616 2.178
C 1.369 -0.699 1.490
C 0.957 0.406 0.692
F 1.675 1.524 0.934
C -0.015 0.422 -0.224
C -0.371 1.650 -0.998
C -0.785 -0.824 -0.523
O -2.169 -0.530 -0.357
H 2.071 -2.425 2.782
H -1.405 1.924 -0.791
H -0.298 1.451 -2.068
H 0.277 2.483 -0.748
H -0.586 -1.118 -1.560
H -0.472 -1.635 0.133
H -2.670 -1.296 -0.640

Saddle point (Å), 44.0 kcal/mol above the start
C 1.877 -1.272 -0.642
C 0.803 -1.652 -1.234
C -0.415 -0.995 -1.124
F -1.328 -1.095 -2.104
C -0.605 -0.079 -0.118
C -1.745 0.895 -0.146
C 0.460 0.123 0.824
O 0.398 1.324 1.495
H 2.749 -1.738 -0.217
H -2.523 0.549 -0.818
H -2.155 1.030 0.853
H -1.400 1.871 -0.485
H 0.747 -0.723 1.444
H 1.593 -0.110 -0.089
H 0.973 1.284 2.260

Product (Å), -2.2 kcal/mol from the start
C 2.464 -1.091 -1.318
C 1.187 -0.901 -1.112
C -0.087 -0.674 -0.907
F -0.998 -1.215 -1.759
C -0.683 0.125 0.163
C -1.770 1.094 -0.193
C -0.208 -0.026 1.403
O -0.651 0.749 2.435
H 2.997 -1.904 -0.845
H -2.552 0.597 -0.764
H -2.205 1.524 0.704
H -1.376 1.902 -0.810
H 0.555 -0.757 1.631
H 3.026 -0.439 -1.975
H -0.271 0.427 3.251

Bond lengths, start to saddle to product (Å; atoms in order): C7–H14 1.09, 1.47, 4.70; C1–H14 3.02, 1.32, 1.08


C=C(O)C1=COCC1(C)CC → CC[C@@]1(C)CO[C@@H]2CC(O)=C21 (ring closure (ring of 4))

Start (Å)
C 2.396 1.771 1.079
C 1.419 0.856 1.040
O 1.472 -0.187 1.928
C 0.327 0.887 0.066
C -0.235 2.009 -0.405
O -1.059 1.830 -1.474
C -0.762 0.496 -1.937
C -0.290 -0.284 -0.705
C 0.696 -1.379 -1.079
C -1.551 -0.852 -0.020
C -1.392 -1.413 1.385
H 3.149 1.729 1.850
H 2.451 2.539 0.325
H 0.615 -0.612 1.968
H -0.131 3.024 -0.056
H -1.662 0.090 -2.394
H 0.036 0.573 -2.680
H 1.047 -1.921 -0.202
H 1.570 -0.956 -1.575
H 0.228 -2.097 -1.755
H -2.302 -0.058 0.004
H -1.943 -1.636 -0.674
H -0.590 -2.152 1.446
H -1.215 -0.617 2.111
H -2.306 -1.913 1.700

Saddle point (Å), 38.9 kcal/mol above the start
C 1.986 2.132 0.563
C 1.590 0.812 0.937
O 2.308 0.033 1.788
C 0.369 0.602 0.345
C 0.003 1.918 -0.047
O -0.534 1.904 -1.307
C -0.401 0.547 -1.798
C -0.305 -0.390 -0.569
C 0.536 -1.618 -0.882
C -1.713 -0.757 -0.085
C -1.735 -1.457 1.264
H 2.515 2.783 1.257
H 2.240 2.280 -0.479
H 1.741 -0.675 2.105
H -0.389 2.697 0.585
H -1.276 0.350 -2.414
H 0.504 0.484 -2.405
H 0.653 -2.255 -0.007
H 1.531 -1.326 -1.217
H 0.068 -2.217 -1.665
H -2.301 0.163 -0.024
H -2.190 -1.386 -0.842
H -1.234 -2.424 1.227
H -1.241 -0.844 2.020
H -2.758 -1.632 1.596

Product (Å), +18.2 kcal/mol from the start
C 1.641 2.249 0.459
C 1.733 0.781 0.781
O 2.831 0.105 1.173
C 0.468 0.472 0.428
C 0.172 1.888 0.048
O -0.167 1.819 -1.333
C -0.204 0.439 -1.733
C -0.282 -0.462 -0.462
C 0.397 -1.801 -0.704
C -1.742 -0.617 -0.025
C -1.911 -1.253 1.347
H 1.780 2.970 1.263
H 2.237 2.529 -0.410
H 2.615 -0.831 1.231
H -0.603 2.442 0.579
H -1.069 0.307 -2.385
H 0.705 0.197 -2.290
H 0.400 -2.415 0.197
H 1.429 -1.659 -1.028
H -0.125 -2.362 -1.481
H -2.203 0.374 -0.026
H -2.269 -1.205 -0.781
H -1.547 -2.280 1.363
H -1.360 -0.689 2.100
H -2.959 -1.273 1.639

Bond lengths, start to saddle to product (Å; atoms in order): C1–C5 3.03, 2.09, 1.57